Computed reactions and their energies (gas phase, no zero-point energy; products apart; closed-shell steps only; machine-learned potential, ±0.7 kcal/mol)

Start: CCOC(CC)/C(O)=C/Br

| product | reaction energy (kcal/mol) |
|---|---|
| CC/C=C(\O)CBr.CC=O | 6 |
| CCOC(CC)C(=O)CBr | -5 |
| Br.CCOC(C=C=O)CC | 14 |
| C/C=C/C(O)=C/Br.CCO | 14 |
| CCOC(=C=CBr)CC.O | 28 |
| CCCOCC.O=C=CBr | 29 |
| CC[C@@H]1OCC[C@]1(O)CBr | -13 |

* * *

Start: C=C(C)C1(O)CS1

| product | reaction energy (kcal/mol) |
|---|---|
| C=C(C)C(=O)CS | -11 |
| CC1=C(O)CSC1 | -18 |
| CC1(C)SCC1=O | -16 |
| C=C(C)/C(O)=C\S | 2 |
| CC(C)=C(O)C=S | -11 |
| C[C@@]12C[C@]1(O)CS2 | 10 |

* * *

Start: C#CC1(CC#N)C=C([O-])OC1=O

| product | reaction energy (kcal/mol) |
|---|---|
| C#C/C(=C/C(=O)[O-])C(=O)CC#N | 4 |
| C#CC1=C([O-])OC(=O)C1CC#N | -12 |

* * *

Start: CS[C@@]1(C)CNC[C@@]1(C)O

| product | reaction energy (kcal/mol) |
|---|---|
| CSC1(C)CNC=C1C.O | 7 |
| C=C1CNCC1(C)SC.O | 15 |
| CNCC(C)(SC)C(C)=O | 5 |